Computed barriers and reaction energies (electronic energies, gas phase; relative to separate molecules; from a machine-learned potential, ±3 kJ/mol)

C/C(=C\O)[C:1]#[N:2].C[C:3]#C[NH:4][F:5]>>CC(=C\O)/[C:1](=[N:2]/[C:3](C)=C=[NH:4])[F:5]
broken N4-F5; formed C1-F5, N2-C3
barrier 92 kJ/mol; energy change -299 kJ/mol

C/C(=C\O)[C:1]#[N:2].C[C:3]#C[NH:4]F>>C/C(=C\O)[C:1](=[NH:2])[C:3](C)=C=[N:4]F
broken N4-H5; formed C1-C3, N2-H5
barrier 100 kJ/mol; energy change -111 kJ/mol

C/[C:1](C#N)=[CH:2]\O.FN[C:4]#C[CH3:3]>>C[C:1](C#N)([CH2:2]O)[C:4](=C=[CH2:3])NF
broken C3-H5; formed C1-C4, C2-H5
barrier 165 kJ/mol; energy change -88 kJ/mol

CNCC(=[NH:1])[OH:2].CNC[NH:3]C=[S:4]>>CNCC([NH:1][S:4][CH-][NH2+:3]CNC)=[O:2]
broken O2-H5; formed N1-S4, H5-N3
barrier 119 kJ/mol; energy change 109 kJ/mol